Easiest reactions found, calculated (gas phase, electronic energies; ±0.6 kcal/mol)

reaction, reaction energy, barrier (kcal/mol)
CC#CC(=O)C1CC1=N >> CC#C/C(O)=C/CC#N  -29.6  25.8
CC#CC(=O)C1CC1=N >> CC#C/C(O)=C/C=C=N  -7.9  35.6
CC#CC(=O)C1CC1=N >> CC#CC(=O)CCC#N  -38.5  58.9